Calculated relative energies of isomers, kcal/mol (gas phase, electronic energies; best shapes found; ±0.7 kcal/mol)

isomer,energy
Cc1[nH]cc2c1CCCC2,0.0
CC1=NCC2=C1CCCC2,7.6
CC1=C2CCCCC2C=N1,13.1

isomer,energy
CCC(C)(C)Cl,0.0
CCC(Cl)CC,2.4
CCC(C)CCl,4.2

isomer,energy
C/C=[N+](/[S-])CC(=O)OCC,0.0
CCO[C@H]1C=[N+]([S-])[C@@H](C)O1,10.0
CCOC1=CN(S)C(C)O1,16.7
C/C=[N+](S)\C=C(/[O-])OCC,19.0
CCOC1[CH-][N+](S)=C(C)O1,47.2

isomer,energy
N/C(C=O)=N\CO,0.0
[NH2+]=C/C([O-])=N/CO,21.6
NC1C(=O)N1CO,29.4
[NH2+]=C/C([O-])=N\CO,30.9